Computed reactions, easiest found (gas phase, electronic energies; reactants and products apart; closed-shell steps only)

reaction, barrier, reaction energy (kcal/mol)
C[C@H]1N[C@@H]1[C@](C)(O)N=S >> C/C(O)=N/S.CC1C=N1  26 ± 2  11 ± 2
C[C@H]1N[C@@H]1[C@](C)(O)N=S >> C=C[C@H](N)[C@](C)(O)N=S  72 ± 2  -7 ± 2
NN[C@H]1C(=O)[C@@H]2CC[C@H]1O2 >> NNC1=C(O)[C@@H]2CC[C@H]1O2  56 ± 1  12 ± 1
NN[C@H]1C(=O)[C@@H]2CC[C@H]1O2 >> N/N=C/[C@H]1CC[C@@H](C=O)O1  60 ± 1  6 ± 1
NN[C@H]1C(=O)[C@@H]2CC[C@H]1O2 >> N=[NH+]C1=C([O-])[C@@H]2CC[C@H]1O2.[H][H]  66 ± 1  39 ± 1
CCN(C)C#CBr >> CC[N+]1(C)[C-]=C1Br  46 ± 1  36 ± 1
CCN(C)C#CBr >> C=C.CN=C=CBr  48 ± 1  5 ± 1
CCN(C)C#CBr >> CCC(Br)=C=NC  71 ± 2  -24 ± 1
CCN(C)C#CBr >> C=C.CNC#CBr  77 ± 1  23 ± 1
C=CC1(F)[BH2-][SH+]1.O=C=C(Br)CO >> B/C(F)=C/CC(Br)(CO)C(=O)S  17 ± 1  -40 ± 1
C=CC1(F)[BH2-][SH+]1.O=C=C(Br)CO >> CC(OCC(Br)=C=O)C1(F)[BH2-][SH+]1  51 ± 1  -17 ± 1
CN1CC(C)(S)SN=C1F >> CN1C[C@]2(C)SN[C@@]1(F)S2  28 ± 1  7 ± 1
CN1CC(C)(S)SN=C1F >> CN1CC(C)([S-])[SH+]N=C1F  36 ± 1  31 ± 1
CN1CC(C)(S)SN=C1F >> CNCC1(C)SN=C(F)S1  41 ± 1  6 ± 1
CN1CC(C)(S)SN=C1F >> CN1CC2(C)SS2=NC1F  48 ± 1  24 ± 1
CN1CC(C)(S)SN=C1F >> C/N=C(\F)N=S.C=C(C)S  67 ± 2  60 ± 2
CCCCOC(=S)S >> CCCCO.S=C=S  40 ± 1  0 ± 1
CCCCOC(=S)S >> C=CCC.O=C(S)S  44 ± 1  13 ± 1
CCCCOC(=S)S >> CCCCSC(=O)S  48 ± 1  -13 ± 1
CCCCOC(=S)S >> CC1CCOC1=S.S  84 ± 1  4 ± 1
CCSBr.CN/C(C)=C/P >> CC[C@H](P)[C@@](C)(NC)SBr  54 ± 1  -16 ± 1
CC1(S)C=CN1 >> CC(=S)/C=C\N  29 ± 1  -32 ± 1
CC1(S)C=CN1 >> C/C(S)=C/C=N  31 ± 1  -21 ± 1
CC1(S)C=CN1 >> CC1([S-])CC=[NH+]1  36 ± 1  15 ± 1
CC/C(S)=C(\C)C=N >> CCC(=S)/C(C)=C\N  29 ± 1  -9 ± 1
CC/C(S)=C(\C)C=N >> CCC(=S)C(C)C=N  55 ± 1  1 ± 1
CC/C(S)=C(\C)C=N >> CCC(=S)C1(C)CN1  59 ± 2  13 ± 1
CC/C(S)=C(\C)C=N >> C/C(=C/N)C1(S)CC1  79 ± 1  11 ± 1
C#CC(=O)F.C[C@H](N)[C@@H]1CO1 >> C#C[C@](O)(F)N[C@@H](C)[C@@H]1CO1  31 ± 1  -7 ± 1
C#CC(=O)F.C[C@H](N)[C@@H]1CO1 >> C=C(N[C@@H](C)[C@@H]1CO1)C(=O)F  62 ± 1  -46 ± 1
C#CC(=O)F.C[C@H](N)[C@@H]1CO1 >> C[C@H](N)[C@H]1O[C@@H]1C=C=C(O)F  69 ± 1  -7 ± 1
C#CC(=O)F.C[C@H](N)[C@@H]1CO1 >> C[C@H](N)[C@]1(C=C=C(O)F)CO1  69 ± 1  -7 ± 1
C#CC(=O)F.C[C@H](N)[C@@H]1CO1 >> N[C@@H](CC=C=C(O)F)[C@@H]1CO1  71 ± 1  -6 ± 1
C=C1S[C@H](CC)N(CC)[C@H]1O >> C=C(C=O)SC(CC)NCC  47 ± 1  10 ± 1
C=C1S[C@H](CC)N(CC)[C@H]1O >> C/C=C/N(CC)C(O)C(C)=S  56 ± 1  12 ± 1
C/C=C(/F)COC >> C=C(F)CC.C=O  50 ± 1  6 ± 1
C/C=C(/F)COC >> C=CC(=C)F.CO  71 ± 1  12 ± 1